Lowest calculated barriers found (gas phase, electronic energies; relative to separate molecules; products apart, ions in contact; closed-shell steps only)

reaction, barrier, reaction energy (kJ/mol)
C[C@@]1(F)CC(=O)CC[C@@H]1O>>C=C1CC(=O)CCC1O.F  231 ± 3  83 ± 3
C[C@@]1(F)CC(=O)CC[C@@H]1O>>CC1=CC(=O)CCC1O.F  243 ± 3  60 ± 3
C[C@@]1(F)CC(=O)CC[C@@H]1O>>C[C@@]1(F)C=C(O)CC[C@@H]1O  288 ± 3  37 ± 3
C[C@@]1(F)CC(=O)CC[C@@H]1O>>C=C(O)CCC(O)C(=C)F  301 ± 3  155 ± 3
C[C@@]1(F)CC(=O)CC[C@@H]1O>>CC1(F)C=CCC(=O)C1.O  330 ± 3  65 ± 3
C[C@@]1(F)CC(=O)CC[C@@H]1O>>C=C(O)CC/C(O)=C(/C)F  375 ± 3  138 ± 3
C[C@@]1(F)CC(=O)CC[C@@H]1O>>CCC(=O)CC(C)(F)C=O  400 ± 3  57 ± 3
C=C(CC)C(C)(O)BSC>>CC/C(CBSC)=C(\C)O  75 ± 3  -35 ± 3
C=C(CC)C(C)(O)BSC>>CC[C@@]1(C)O[C@]1(C)BSC  280 ± 3  17 ± 3
CC1CCC(=O)[SiH2]O1>>CC(CCC=O)[O+]=[SiH-]  218 ± 2  136 ± 2
CC1CCC(=O)[SiH2]O1>>C=CCCC(=O)[SiH2]O  267 ± 2  39 ± 2
CC1CCC(=O)[SiH2]O1>>CC1CCC(O)=[SiH]O1  274 ± 2  136 ± 2
CC1CCC(=O)[SiH2]O1>>C=CC(C)O[SiH2]C=O  291 ± 2  110 ± 2
CC1CCC(=O)[SiH2]O1>>C/C=C/CC(=O)[SiH2]O  291 ± 2  28 ± 2
COC(C)(C)C(N)CS>>C=S.COC(C)(C)CN  316 ± 3  120 ± 3
COC(C)(C)C(N)CS>>C=C(N)C(C)(C)OC.S  319 ± 3  56 ± 3
COC(C)(C)C(N)CS>>COC(N)(CS)C(C)C  362 ± 3  -15 ± 3
COC(C)(C)C(N)CS>>C.CO/C(C)=C(\N)CS  476 ± 3  63 ± 3
CC1(Cl)BC1>>BCC(=C)Cl  72 ± 1  -47 ± 1
CC1(Cl)BC1>>C=C(Cl)BC  139 ± 1  -110 ± 1
O=C1CN=NC1O>>N#[N+]C/C([O-])=C\O  157 ± 9  133 ± 9
O=C1CN=NC1O>>C=C(O)C=O.N#N  161 ± 10  -200 ± 2
O=C1CN=NC1O>>N=NCC(=O)C=O  194 ± 2  36 ± 2
O=C1CN=NC1O>>O[C@@]12CN=N[C@@H]1O2  220 ± 2  72 ± 2
O=C1CN=NC1O>>O.O=C1C=NN=C1  246 ± 2  45 ± 2
O=C1CN=NC1O>>OC1=C(O)N=NC1  337 ± 2  -6 ± 2
O=C1CN=NC1O>>O=C1C[NH+]=NC1[O-]  355 ± 2  144 ± 2
C=C/C(CS)=[O+]/COC>>C=C/C(=C/S)OC[OH+]C  133 ± 3  49 ± 3
C=C/C(CS)=[O+]/COC>>C=CC(CS)[O+]=C.C=O  153 ± 3  104 ± 3
C=C/C(CS)=[O+]/COC>>C=C/C(CS)=[O+]\C.C=O  271 ± 3  33 ± 3
CC(C)=CN=S.CN1SS1>>CC(C)=Cn1ssn(C)s1  28 ± 9  -190 ± 9
CPCCS>>C=C.CPS  287 ± 2  54 ± 1
CPCCS>>C=CPC.S  298 ± 2  87 ± 1
CPCCS>>CCSPC  354 ± 2  -50 ± 1
C#C/C(F)=C(\F)SC>>C#C/C(F)=C/F.C=S  320 ± 9  113 ± 2
C#C/C(F)=C(\F)SC>>C=C=C(F)C1(F)CS1  332 ± 3  -16 ± 2
CC(C)C(=N)Cl.CC=C=C1CS1>>CC(/C=C1\CS1)/N=C(/Cl)C(C)C  240 ± 4  -119 ± 4
CCCC1=CNC1>>C=C(C=N)CCC  125 ± 2  -92 ± 2
CCCC1=CNC1>>CCCC1C=[NH+][CH-]1  233 ± 2  141 ± 2